Calculated reactions (electronic energies, gas phase; ±9 kJ/mol)

reactant: C[C:1]12[C-]3OC[C:2]1(C)[S:3][S+:4]32
product: C[C:1]1=[C:2](C)COC1=[S:4]=[S:3]
bonds: broken C1–S4, C2–S3
barrier: 58 kJ/mol

reactant: CC12CO[C-]3[C:1]1(C)[S+:3]3[S:2]2
product: C[C@]12COC(=[S:3])[C@@:1]1(C)[S:2]2
bonds: broken C1–S3, S2–S3; formed C1–S2
barrier: 61 kJ/mol